Isomers by computed energy, kcal/mol (gas phase, no zero-point energy; best shapes found; ±0.5 kcal/mol)

ClC1=CCOCC1  0.0
C=C1CCOC1Cl  0.3
C=C(CCl)CC=O  1.2
Cl/C=C1\CCOC1  4.6
C=C/C(=C\Cl)CO  10.8
Cl[C@H]1[C@H]2COC[C@@H]12  12.6
Cl[C@@H]1[C@H]2CCO[C@@H]12  14.4

CO/C=C/C(C)C  0.0
C=CCC(C)OC  2.7
CO[C@H]1C[C@@H](C)C1  4.5